Lowest calculated barriers found (electronic energies, gas phase; products apart; closed-shell steps only; ±0.7 kcal/mol)

# CO[C@@]1(C)CCC(=N)[C@H]1C
  C=C1CCC(=N)C1C.CO   energy change 19 kcal/mol   barrier 67 kcal/mol
  C=C(CC/C(N)=C\C)OC   energy change 18 kcal/mol   barrier 73 kcal/mol
  CC[C@](C)(OC)[C@H](C)C#N   energy change 1 kcal/mol   barrier 94 kcal/mol
  CCC(C)(CCC#N)OC   energy change 1 kcal/mol   barrier 96 kcal/mol
  C.COC1=C(C)C(=N)CC1   energy change 11 kcal/mol   barrier 102 kcal/mol
  CCC(=N)/C(C)=C(\C)OC   energy change 16 kcal/mol   barrier 109 kcal/mol
  C.COC1=CCC(=N)C1C   energy change 16 kcal/mol   barrier 114 kcal/mol